Calculated reaction path (gas phase, no zero-point energy; machine-learned potential, ±0.03 eV)

CP(C)CC(=O)CC(O)Cl → CP(C)CC(=O)CC=O.Cl (loss of hydrogen chloride)

22
reactant, positions in Å
C 1.7 -2.4 0.5
O 1.4 -1.9 1.7
C 1.4 -1.4 -0.6
C -0.0 -1.1 -0.7
O -0.9 -1.9 -0.4
C -0.4 0.3 -1.2
Cl 3.4 -3.0 0.4
P -0.2 1.6 0.2
C -1.0 3.0 -0.7
C -1.5 1.0 1.3
H 1.1 -3.3 0.3
H 1.4 -2.6 2.4
H 1.8 -1.7 -1.5
H 2.0 -0.5 -0.3
H 0.3 0.6 -2.0
H -1.4 0.3 -1.5
H -2.0 2.7 -1.0
H -1.1 3.8 0.1
H -0.4 3.3 -1.5
H -1.2 0.1 1.7
H -1.6 1.7 2.1
H -2.5 0.9 0.8

22
transition state, 1.56 eV above the reactant
C 1.4 -2.5 0.5
O 1.6 -2.6 1.8
C 1.3 -1.2 -0.1
C -0.1 -0.9 -0.5
O -1.0 -1.7 -0.2
C -0.4 0.4 -1.2
Cl 3.4 -4.3 0.5
P -0.2 1.8 -0.0
C -1.1 3.1 -1.0
C -1.5 1.4 1.2
H 1.2 -3.4 -0.0
H 2.1 -3.5 1.9
H 1.9 -1.2 -1.1
H 1.7 -0.4 0.5
H 0.2 0.5 -2.0
H -1.5 0.3 -1.5
H -2.1 2.7 -1.3
H -1.1 4.0 -0.4
H -0.5 3.3 -1.9
H -1.2 0.5 1.8
H -1.6 2.2 1.9
H -2.5 1.2 0.7

22
product, 0.29 eV relative to the reactant
C 1.9 -2.3 0.3
O 2.7 -2.3 1.2
C 1.5 -1.0 -0.5
C -0.0 -0.8 -0.5
O -0.8 -1.7 -0.1
C -0.5 0.5 -1.1
Cl 3.0 -5.3 1.7
P -0.5 1.8 0.2
C -1.3 3.1 -0.7
C -1.9 1.2 1.2
H 1.4 -3.2 -0.1
H 3.0 -4.0 1.7
H 1.9 -1.1 -1.5
H 2.0 -0.1 -0.0
H 0.2 0.8 -1.9
H -1.5 0.4 -1.5
H -2.2 2.8 -1.2
H -1.5 4.0 -0.1
H -0.6 3.5 -1.5
H -1.7 0.3 1.7
H -2.2 2.0 2.0
H -2.8 1.1 0.6

Bond lengths, start to saddle to product (Å; atoms in order): C1–Cl7 1.81, 2.60, 3.59; O2–H12 0.96, 1.02, 1.85; Cl7–H12 2.84, 2.04, 1.30


CC(=O)OCC(=O)CC(O)F → C=C(O)COC(C)=O.O=CF

20
reactant, positions in Å
C -0.6 -2.8 1.2
O -1.9 -2.5 1.2
C 0.2 -2.0 0.1
C -0.1 -0.6 0.0
O -1.2 -0.2 -0.3
C 0.9 0.4 0.4
F -0.4 -4.1 0.9
O 0.5 1.8 0.3
C 0.5 2.2 -1.0
C -0.1 3.6 -1.1
O 0.8 1.5 -1.9
H -0.2 -2.6 2.2
H -2.1 -2.0 0.4
H -0.0 -2.5 -0.9
H 1.3 -2.2 0.3
H 1.2 0.3 1.5
H 1.8 0.2 -0.1
H 0.6 4.2 -0.5
H -0.2 3.9 -2.1
H -1.1 3.6 -0.6

20
transition state, 1.59 eV above the reactant
C -0.8 -2.7 1.3
O -1.9 -2.2 0.9
C 0.5 -2.1 0.0
C 0.2 -0.8 -0.1
O -1.0 -0.4 -0.5
C 1.1 0.3 0.3
F -0.7 -4.0 1.1
O 0.5 1.6 0.3
C 0.3 2.2 -0.9
C -0.4 3.5 -0.8
O 0.7 1.7 -1.9
H -0.4 -2.4 2.2
H -1.6 -1.2 -0.1
H 0.1 -2.8 -0.7
H 1.5 -2.3 0.4
H 1.5 0.1 1.3
H 2.0 0.3 -0.4
H 0.3 4.2 -0.3
H -0.7 3.8 -1.8
H -1.3 3.4 -0.1

20
product, 0.57 eV relative to the reactant
C -1.7 -3.5 2.0
O -2.2 -3.2 1.0
C 0.4 -1.5 -0.9
C 0.2 -0.6 0.1
O -0.9 -0.7 0.9
C 1.2 0.5 0.4
F -1.9 -4.6 2.6
O 0.6 1.8 0.2
C 0.8 2.2 -1.1
C 0.1 3.6 -1.2
O 1.4 1.7 -1.9
H -1.0 -2.8 2.6
H -1.5 -1.4 0.6
H -0.3 -2.3 -1.1
H 1.3 -1.4 -1.5
H 1.3 0.5 1.5
H 2.1 0.4 -0.1
H 0.6 4.3 -0.6
H 0.1 3.9 -2.3
H -0.9 3.5 -0.9

Changing bonds at start, saddle and product (Å; atoms numbered as listed): C1–C3 1.52, 1.94, 4.12; O2–H13 0.96, 1.46, 2.03; O5–H13 2.11, 1.05, 0.97